Calculated reactions, lowest barriers found (gas phase, electronic energies; reactants and products apart; from a machine-learned potential, ±0.8 kcal/mol)

**CS/C=C(/C)Cl.S/C=C1\CO1**

| product | reaction energy (kcal/mol) | barrier (kcal/mol) |
|---|---|---|
| CS[C@H]([C@H](C)Cl)[C@]1(C=S)CO1 | -30.9 | 22.5 |
| CSC[C@](C)(Cl)[C@@]1(C=S)CO1 | -30.7 | 25.9 |

**FC#CC(=C=C1CCC1)CBr**

| product | reaction energy (kcal/mol) | barrier (kcal/mol) |
|---|---|---|
| F/C=C1C(CBr)=C\1C1=CCC1 | -7.5 | 45.8 |
| FC#C/C(CBr)=C1\CC12CC2 | 10.8 | 70.8 |
| FC#C/C(=C\C1=CCC1)CBr | -15.8 | 80.0 |

**C[C@H]1CN[C@@](C)(Cl)C1**

| product | reaction energy (kcal/mol) | barrier (kcal/mol) |
|---|---|---|
| CC1=NCC(C)C1.Cl | 12.9 | 13.4 |
| CC1=CC(C)CN1.Cl | 20.4 | 21.5 |
| CC(=N)CC(C)CCl | 8.7 | 69.9 |
| C/C(Cl)=N/CC(C)C | 10.0 | 106.7 |